Isomers, calculated energies in kcal/mol (gas phase, electronic energies; best shapes found; machine-learned potential)

| isomer | energy |
|---|---|
| CC(=O)c1ccc(C#N)s1 | 0.0 |
| C=C(O)c1ccc(C#N)s1 | 12.0 ± 0.7 |
| CC(=O)C=C=CC(=S)C#N | 52.1 ± 0.7 |

| isomer | energy |
|---|---|
| C=C1CC(=O)C(=S)/C1=C\Cl | 0.0 |
| O=C1CC2=C(C1=S)C(Cl)C2 | 12.2 ± 0.7 |
| O=C1CC2=CC(Cl)C2=C1S | 14.3 ± 0.7 |
| O=C1C=C2CC(Cl)C2=C1S | 16.6 ± 0.7 |
| O=C/C=C1/CC(Cl)C1=C=S | 20.2 ± 0.7 |
| OC1=CC2=C(C1=S)C(Cl)C2 | 22.7 ± 0.7 |

| isomer | energy |
|---|---|
| C[C@H]1C[C@@H]2S[C@@H](C)N[C@@H]2O1 | 0.0 |
| C[C@H]1N=C[C@H](C[C@H](C)O)S1 | 7.4 ± 0.7 |
| C/C=C\[C@@H]1S[C@@H](C)N[C@@H]1O | 13.6 ± 0.7 |
| C=CC[C@@H]1S[C@@H](C)N[C@@H]1O | 14.4 ± 0.7 |
| C/C=N\[C@@H]1O[C@@H](C)C[C@@H]1S | 17.9 ± 0.7 |
| C=CS[C@H]1C[C@H](C)O[C@H]1N | 18.6 ± 0.7 |

| isomer | energy |
|---|---|
| CC=C=NC(C)=C=NCC | 0.0 |
| C=CC#[N+][C-](C)/C=N/CC | 6.1 ± 0.7 |
| CC/N=C1/[C-](C)[N+]#CC1C | 20.6 ± 2.2 |

| isomer | energy |
|---|---|
| N#CC(=O)CC=P | 0.0 |
| O=C=C=NC1CP1 | 39.4 ± 0.5 |
| C=[PH]=CN=C=C=O | 78.3 ± 2.1 |